Calculated reactions and barriers (gas phase, electronic energies; reactants and products apart; closed-shell steps only; from a machine-learned potential)

reactant: CC(O)C/[N:1]=C(\C(=N)N)[SH:2]
product: CC(O)C[NH:1]C(C(=N)N)=[S:2]
bonds: broken S2-H3; formed N1-H3
reaction energy: -83 ± 3 kJ/mol
barrier: 119 ± 3 kJ/mol

reactant: CC(O)C/N=C(/[SH:1])[C:2](N)=[NH:3]
product: CC(O)C/N=C1/[S:1][C:2]1(N)[NH2:3]
bonds: broken S1-H4; formed S1-C2, N3-H4
reaction energy: 66 ± 3 kJ/mol
barrier: 183 ± 3 kJ/mol

reactant: N=C(N)/C(S)=N\C[CH:2]([CH3:1])[OH:3]
product: N=C(N)/C(S)=N\C[CH:2]=[CH2:1].[OH2:3]
bonds: broken C1-H4, C2-O3; formed O3-H4
reaction energy: 84 ± 3 kJ/mol
barrier: 309 ± 3 kJ/mol

* * *

reactant: CC/N=[C:1]1/C[CH:2]1[O:3][S:4]CC
product: CC/N=[C:1](/C[CH:2]=[O:3])[S:4]CC
bonds: broken C1-C2, O3-S4; formed C1-S4
reaction energy: -219 ± 3 kJ/mol
barrier: 171 ± 9 kJ/mol

reactant: CCSO[CH:3]1/C(=N\[CH2:1]C)[CH2:2]1
product: CCSO[CH2:3]C(/N=[CH:1]/C)=[CH2:2]
bonds: broken C1-H4, C2-C3; formed C3-H4
reaction energy: -104 ± 3 kJ/mol
barrier: 186 ± 3 kJ/mol

reactant: CC/N=C1/CC1[O:1][S:2][CH2:3]C
product: CC/N=C1/CC1[OH:1].C[CH:3]=[S:2]
bonds: broken O1-S2, C3-H4; formed O1-H4
reaction energy: 26 ± 3 kJ/mol
barrier: 236 ± 3 kJ/mol

reactant: CC/N=[C:1]1/[CH2:2][CH:3]1OSCC
product: CCN=[C:1]=[C:3](OSCC)[CH3:2]
bonds: broken C1-C2, C3-H4; formed C2-H4
reaction energy: -55 ± 3 kJ/mol
barrier: 313 ± 3 kJ/mol

* * *

reactant: CNC[C:3](C)=[S:4].N=C(F)[C:1]#C[SH:2]
product: CNC[C:3](C)([C:1](=C=[S:2])C(=N)F)[SH:4]
bonds: broken S2-H5; formed C1-C3, H5-S4
reaction energy: -159 ± 4 kJ/mol
barrier: 48 ± 4 kJ/mol

* * *

reactant: CCC(C)(C)C(=[O:1])[O:2][CH:3](F)[CH3:4]
product: CCC(C)(C)C([OH:1])=[O:2].F[CH:3]=[CH2:4]
bonds: broken O2-C3, C4-H5; formed O1-H5
reaction energy: 98 ± 3 kJ/mol
barrier: 236 ± 3 kJ/mol

reactant: CCC(C)(C)C(=O)O[CH:1]([CH3:2])[F:3]
product: CCC(C)(C)C(=O)O[CH:1]=[CH2:2].[FH:3]
bonds: broken C1-F3, C2-H4; formed F3-H4
reaction energy: 89 ± 3 kJ/mol
barrier: 256 ± 3 kJ/mol

reactant: CC(F)O[C:4]([C:3](C)(C)[CH2:2][CH3:1])=[O:5]
product: C[C@H](F)O[C@@H:4]1[C:3](C)(C)[O:5]1.[CH2:1]=[CH2:2]
bonds: broken C1-H6, C2-C3; formed C3-O5, C4-H6
reaction energy: 252 ± 3 kJ/mol
barrier: 420 ± 3 kJ/mol